Computed activation energies (electronic energies, gas phase; relative to separate molecules)

From C=CC(Br)(C#N)N(C)OC
- C/C=C(\Br)C#N.C=NOC: Ea = 47.0 ± 0.7 kcal/mol
- C=CC(Br)=C=N.C=NOC: Ea = 61.1 ± 0.8 kcal/mol
- C=CC(Br)(C#N)N=C.CO: Ea = 61.8 ± 0.7 kcal/mol
- C/N=C(\Br)C#N.C=COC: Ea = 67.1 ± 2.1 kcal/mol

From CCC[SiH](N)/C=C(/C)O
- CC(=O)/C=[SiH]\N.CCC: Ea = 49.1 ± 0.6 kcal/mol
- CCC[SiH](N)CC(C)=O: Ea = 57.2 ± 0.6 kcal/mol
- C=C(O)C[SiH](N)CCC: Ea = 90.1 ± 0.6 kcal/mol
- C.CCC[SiH](N)C=C=O: Ea = 92.8 ± 0.6 kcal/mol

From C=N[C@@H]1C[C@@H](CO)[C@]1(Br)C=O
- OCC1C/C=N/CO/C=C\1Br: Ea = 35.1 ± 0.8 kcal/mol
- C/N=C\C/C(CO)=C(\Br)C=O: Ea = 52.4 ± 2.1 kcal/mol
- C=N[C@@H]1CC[C@]1(Br)C=O.C=O: Ea = 94.5 ± 0.8 kcal/mol

From C/C(=C\N)CN.O=N[C@@H]1[C@@H]2CP12
- C/C(=C\NP1CC1/C=[NH+]/[O-])CN: Ea = 24.5 ± 0.8 kcal/mol
- C[C@](C=N)(CN)N(O)[C@@H]1[C@@H]2CP21: Ea = 27.7 ± 0.8 kcal/mol